[1,3] hydrogen shift, calculated (gas phase, no zero-point energy; closed-shell steps only; from a machine-learned potential)

barrier, reaction energy in kcal/mol
- C=CN(C)CC(=C)O → C=CN(C)CC(C)=O: 63.4 ± 0.6, -8.7 ± 0.6
- NCCOCC(O)=S → NCCOCC(=O)S: 32.9 ± 0.6, 0.3 ± 0.6
- C=C1CN=C1N → C=C1CNC1=N: 60.6 ± 0.4, 0.2 ± 0.4
- C#C/C=C(\N)SC(C)C[SiH3] → C#C/C=C(\[NH-])[SH+]C(C)C[SiH3]: 61.5 ± 0.7, 52.3 ± 0.7
- CC1(C)CC(=O)C(N=S)C1 → CC1(C)CC(=O)/C(=N\S)C1: 40.1 ± 2.1, -19.2 ± 2.1
- CC12CC(N)=C(NN1)O2 → C[C@]12CC(=N)[C@H](NN1)O2: 30.9 ± 0.7, -47.8 ± 0.7